Computed reactions and their energies (electronic energies, gas phase; products apart; closed-shell steps only; machine-learned potential)

product, reaction energy (kcal/mol)

From C[Si](C)(Cl)CC1CC1
C=CCC[Si](C)(C)Cl	-5.4 ± 0.6
C=C(C)C[Si](C)(C)Cl	-9.9 ± 0.6
C[Si](C)=CC1CC1.Cl	79.3 ± 0.6  (loss of hydrogen chloride)

From NN1CSC1=C=O
C=[N+](N)C([S-])=C=O	-0.8 ± 0.5  (ring opening)
[NH2+]=NCSC#C[O-]	10.5 ± 0.5  (ring opening)
C=[S+]C(=C=O)[N-]N	25.9 ± 2.1  (ring opening)
N/N=C1/SCC1=O	-39.5 ± 0.5  ([1,3] shift of a group)
NC(=O)C1=NCS1	-67.3 ± 0.5  ([1,3] shift of a group)
NC/N=C1\SC1=O	-38.1 ± 0.5